Calculated start, saddle point and product (gas phase, no zero-point energy; from a machine-learned potential, ±0.6 kcal/mol)

CCC1=CP(CC)C1C → C/C=C(/C=P/CC)CC (ring opening)

24
reactant, positions in Å
C -0.020 0.354 -2.993
C 0.767 1.261 -2.049
C 0.774 0.740 -0.650
C 1.783 0.433 0.185
P 0.720 0.142 1.633
C 0.651 -1.701 1.750
C -0.534 -2.155 2.596
C -0.458 0.477 0.197
C -1.431 1.636 0.332
H 0.413 -0.645 -3.018
H -1.056 0.260 -2.666
H -0.024 0.752 -4.006
H 1.794 1.376 -2.396
H 0.316 2.258 -2.052
H 2.851 0.478 0.023
H 1.589 -2.034 2.199
H 0.601 -2.123 0.743
H -0.585 -3.241 2.654
H -0.462 -1.765 3.612
H -1.475 -1.801 2.173
H -0.976 -0.439 -0.097
H -2.225 1.404 1.040
H -1.893 1.874 -0.628
H -0.915 2.529 0.687

24
transition state, 26.4 kcal/mol above the reactant
C 0.240 1.063 -3.225
C 0.771 1.552 -1.878
C 0.396 0.621 -0.758
C 1.262 -0.189 -0.038
P 0.568 -0.286 1.551
C 0.907 -2.025 2.126
C -0.006 -2.408 3.287
C -0.924 0.536 -0.246
C -1.916 1.657 -0.308
H 0.655 0.085 -3.465
H -0.844 0.966 -3.202
H 0.504 1.751 -4.028
H 1.855 1.654 -1.917
H 0.369 2.546 -1.667
H 2.230 -0.544 -0.374
H 1.955 -2.050 2.444
H 0.801 -2.728 1.300
H 0.231 -3.400 3.669
H 0.085 -1.697 4.109
H -1.049 -2.413 2.972
H -1.335 -0.454 -0.112
H -2.679 1.530 0.459
H -2.429 1.679 -1.273
H -1.442 2.626 -0.157

24
product, +6.1 kcal/mol relative to the reactant
C 0.384 0.799 -2.854
C 0.549 1.572 -1.546
C -0.201 0.910 -0.415
C 0.511 -0.187 0.251
P 0.401 -0.527 1.889
C 1.466 -2.032 2.064
C 0.701 -3.187 2.709
C -1.458 1.230 -0.064
C -2.305 2.319 -0.641
H 0.719 -0.232 -2.744
H -0.664 0.774 -3.149
H 0.958 1.254 -3.660
H 1.607 1.631 -1.285
H 0.206 2.596 -1.681
H 1.195 -0.758 -0.373
H 2.313 -1.757 2.698
H 1.863 -2.323 1.092
H 1.352 -4.045 2.868
H 0.291 -2.892 3.675
H -0.131 -3.504 2.081
H -1.926 0.625 0.706
H -2.640 2.994 0.147
H -3.203 1.904 -1.103
H -1.784 2.907 -1.391

Changing bonds at start, saddle and product (Å; atoms numbered as listed): P5–C8 1.89, 2.48, 3.22